[R]CC(=O)C(=O)O (loss of carbon monoxide): calculated barriers against R (gas phase, electronic energies; products apart; closed-shell steps only; lowest routes found; machine-learned potential)

R = bromo: O=C(O)C(=O)CBr → O=C(O)CBr.[C-]#[O+]

| R | barrier (kJ/mol) | reaction energy (kJ/mol) |
|---|---|---|
| dimethylamino | 205 ± 3 | -7 ± 3 |
| trifluoromethoxy | 222 ± 3 | -15 ± 3 |
| aminomethyl | 227 ± 2 | -18 ± 2 |
| chloro | 229 ± 2 | -3 ± 2 |
| methoxycarbonyl | 230 ± 2 | -1 ± 2 |
| bromo | 233 ± 2 | 1 ± 2 |
| difluoromethyl | 238 ± 3 | -5 ± 3 |
| amino | 245 ± 2 | -2 ± 2 |
| methyl | 247 ± 1 | 1 ± 1 |
| H | 248 ± 1 | 0 ± 1 |
| 2-oxopropyl | 248 ± 2 | -6 ± 2 |
| ethyl | 251 ± 1 | 0 ± 1 |
| hydroxymethyl | 252 ± 1 | -5 ± 1 |
| 2-hydroxyethyl | 252 ± 2 | -5 ± 2 |
| tert-butyl | 258 ± 2 | 0 ± 2 |
| cyclopropyl | 267 ± 2 | 2 ± 2 |